Isomers, calculated energies in kJ/mol (gas phase, no zero-point energy; best shapes found; ±3 kJ/mol)

C/C(C=S)=C/CC1CC1 < CC/C=C/C=C=CSC < CSC=C=CCC1CC1
0, 37, 75

C=C/C=C\c1ccncc1 < CC1=CC=C2C=CN=CC12 < CC=C=Cc1ccncc1 < CC#C/C=C1/C=CN=CC1 < C/C=C1/[C@@H]2N=CC=C3[C@@H]2[C@H]31
0, 44, 45, 150, 364